Lowest calculated barriers found (electronic energies, gas phase; reactants and products apart; closed-shell steps only)

reactant: C=C(C)C=C=C=N
product: CC1=CC(=C=N)C1
barrier: 38.8 ± 0.5 kcal/mol
reaction energy: -0.2 ± 0.5 kcal/mol

reactant: C=C(C)C=C=C=N
product: CC1(C)C=C1C#N
barrier: 47.2 ± 0.5 kcal/mol
reaction energy: -2.4 ± 0.5 kcal/mol


reactant: NO[C@]12CCO[C@H](CO1)C2
product: NOC1=CCOC(CO)C1
barrier: 62.0 ± 0.7 kcal/mol
reaction energy: 10.3 ± 0.7 kcal/mol

reactant: NO[C@]12CCO[C@H](CO1)C2
product: NOC1(CCO)CC=CO1
barrier: 75.5 ± 0.7 kcal/mol
reaction energy: 6.0 ± 0.7 kcal/mol

reactant: NO[C@]12CCO[C@H](CO1)C2
product: NOC1=CC(CO)OCC1
barrier: 79.9 ± 0.7 kcal/mol
reaction energy: 12.3 ± 0.7 kcal/mol

reactant: NO[C@]12CCO[C@H](CO1)C2
product: CC1COC(ON)=CCO1
barrier: 106.5 ± 0.7 kcal/mol
reaction energy: 18.9 ± 0.7 kcal/mol


reactant: C=C1CNP(C)C1C(=N)N
product: CC1=CP(C)NC1.N#CN
barrier: 48.1 ± 0.7 kcal/mol
reaction energy: 17.4 ± 0.7 kcal/mol

reactant: C=C1CNP(C)C1C(=N)N
product: C=PNC/C(C)=C\C(=N)N
barrier: 53.7 ± 0.7 kcal/mol
reaction energy: 18.4 ± 0.7 kcal/mol

reactant: C=C1CNP(C)C1C(=N)N
product: CC1=CP(C)NC1.N=C=N
barrier: 59.7 ± 0.7 kcal/mol
reaction energy: 20.9 ± 0.7 kcal/mol

reactant: C=C1CNP(C)C1C(=N)N
product: CP1NC[C@]2(C)N=C(N)[C@H]12
barrier: 83.3 ± 0.7 kcal/mol
reaction energy: 1.3 ± 0.7 kcal/mol

reactant: C=C1CNP(C)C1C(=N)N
product: CP1NC[C@H]2CN=C(N)[C@@H]21
barrier: 93.2 ± 0.8 kcal/mol
reaction energy: -0.7 ± 0.7 kcal/mol

reactant: C=C1CNP(C)C1C(=N)N
product: C=C1CNP(C)C1.N=C=N
barrier: 94.0 ± 0.7 kcal/mol
reaction energy: 24.3 ± 0.7 kcal/mol


reactant: CC1=CCO1.O=C=C=C=CCl
product: C[C@]12OC[C@H]1[C@@H](Cl)C#CC2=O
barrier: 23.7 ± 0.8 kcal/mol
reaction energy: -25.1 ± 0.8 kcal/mol

reactant: CC1=CCO1.O=C=C=C=CCl
product: CC1(C(=C=O)/C=C\Cl)C=CO1
barrier: 25.4 ± 0.8 kcal/mol
reaction energy: -48.8 ± 0.8 kcal/mol

reactant: CC1=CCO1.O=C=C=C=CCl
product: CC1(C(=C=O)C#CCl)CCO1
barrier: 29.0 ± 0.8 kcal/mol
reaction energy: -32.7 ± 0.8 kcal/mol


reactant: C=C=C1SC(O)C1=O
product: C=C=C(S)C(=O)C=O
barrier: 38.7 ± 0.6 kcal/mol
reaction energy: -0.7 ± 0.6 kcal/mol

reactant: C=C=C1SC(O)C1=O
product: C=C1C(=S)C(=O)C1O
barrier: 41.3 ± 2.1 kcal/mol
reaction energy: -1.7 ± 0.6 kcal/mol

reactant: C=C=C1SC(O)C1=O
product: C=CC(=S)C(=O)C=O
barrier: 47.7 ± 0.6 kcal/mol
reaction energy: -11.8 ± 0.6 kcal/mol


reactant: C=C(Cl)C(=O)/C=C\O
product: C=C(Cl)/C(O)=C/C=O
barrier: 3.6 ± 0.6 kcal/mol
reaction energy: 0.0 ± 0.6 kcal/mol

reactant: C=C(Cl)C(=O)/C=C\O
product: O=CC1CC(Cl)=C1O
barrier: 68.7 ± 0.6 kcal/mol
reaction energy: 19.8 ± 0.6 kcal/mol


reactant: CCC(=C/N=O)/N=C/S
product: CC/C(=C/N=O)NC=S
barrier: 28.9 ± 0.7 kcal/mol
reaction energy: -11.7 ± 0.6 kcal/mol


reactant: CCN1CNNC(N)S1
product: CCN(S)CN/N=C\N
barrier: 24.8 ± 0.6 kcal/mol
reaction energy: -1.1 ± 0.6 kcal/mol

reactant: CCN1CNNC(N)S1
product: CCN(CNN)SC=N
barrier: 57.5 ± 0.7 kcal/mol
reaction energy: 5.4 ± 0.7 kcal/mol